Isomers by computed energy, kcal/mol (electronic energies, gas phase; best shapes found; ±0.7 kcal/mol)

| isomer | energy |
|---|---|
| C[C@H](CC(N)=O)C[C@@H](C)Cl | 0.0 |
| C[C@H]1C[C@@H](C)O[C@](N)(Cl)C1 | 6.7 |
| C[C@H]1C[C@@H](C)O[C@H](N)[C@@H]1Cl | 13.5 |
| CC(C)CC(C)OC(=N)Cl | 21.6 |
| C[C@H](CC(=N)Cl)C[C@@H](C)O | 22.8 |

| isomer | energy |
|---|---|
| CC1COC(=N)N1 | 0.0 |
| CC(CO)NC#N | 13.1 |
| CC(CO)N=C=N | 17.9 |